Calculated relative energies of isomers, kJ/mol (electronic energies, gas phase; best shapes found; machine-learned potential, ±3 kJ/mol)

isomer,energy
CC(=O)/C(C)=N/C/C=C\N,0
C=C(/N=C(/C)C=O)C(C)N,31
CC(=C=O)N1C[C@H]1[C@H](C)N,131